Calculated start, saddle point and product (gas phase, electronic energies; machine-learned potential, ±0.5 kcal/mol)

C/C=C/OC(C)=S → CC(=S)C(C)C=O ([1,3] shift of a group)

Reactant (Å):
C 2.2 -1.5 0.3
C 1.2 -0.5 0.9
C 0.4 0.2 0.1
O -0.4 1.2 0.7
C -1.6 1.5 0.2
C -2.1 0.6 -0.9
S -2.5 2.7 0.9
H 2.0 -2.4 0.8
H 2.1 -1.6 -0.7
H 3.2 -1.2 0.6
H 1.2 -0.3 2.0
H 0.3 0.1 -0.9
H -3.1 0.9 -1.1
H -1.5 0.8 -1.8
H -2.0 -0.4 -0.7

Transition state (Å), 49.6 kcal/mol above it:
C 1.4 -1.2 0.4
C 0.8 0.2 0.5
C 0.9 1.1 -0.5
O -0.2 1.8 -0.5
C -1.0 0.8 0.4
C -1.7 -0.1 -0.6
S -1.7 1.4 1.8
H 0.7 -2.0 0.9
H 1.5 -1.5 -0.7
H 2.4 -1.3 0.8
H 0.8 0.6 1.5
H 1.6 1.2 -1.3
H -2.6 0.5 -1.0
H -1.1 -0.4 -1.4
H -2.1 -1.0 -0.1

Product (Å), at -9.8 kcal/mol:
C 1.0 -1.1 0.3
C 0.5 0.3 0.5
C 1.1 1.2 -0.5
O 0.5 1.9 -1.3
C -1.0 0.4 0.6
C -1.8 -0.2 -0.5
S -1.7 1.1 1.9
H 0.7 -1.7 1.1
H 0.7 -1.5 -0.6
H 2.1 -1.1 0.3
H 0.9 0.7 1.5
H 2.2 1.2 -0.6
H -2.8 0.0 -0.4
H -1.4 0.3 -1.5
H -1.6 -1.2 -0.6

Changing bonds at start, saddle and product (Å; atoms numbered as listed): O4–C5 1.35, 1.60, 2.83; C2–C5 3.52, 1.94, 1.51


CC1(CN)CCCO1 → C=C(CN)CCCO

Reactant (Å):
C 0.0 -1.2 1.4
C 0.1 -0.1 0.3
C 1.0 1.1 0.7
N 0.4 1.7 1.9
C 0.7 -0.7 -1.0
C -0.6 -0.9 -1.9
C -1.4 0.3 -1.4
O -1.2 0.3 0.0
H -0.5 -0.8 2.3
H -0.5 -2.0 1.1
H 1.0 -1.5 1.7
H 2.0 0.7 0.9
H 1.0 1.8 -0.1
H 1.0 2.5 2.2
H -0.5 2.0 1.8
H 1.4 -0.1 -1.5
H 1.2 -1.7 -0.9
H -1.1 -1.8 -1.7
H -0.4 -0.8 -2.9
H -2.5 0.3 -1.5
H -1.0 1.3 -1.8

Transition state (Å), 65.0 kcal/mol above it:
C -0.0 -1.2 1.2
C 0.6 -0.3 0.3
C 1.4 0.9 0.8
N 0.9 1.4 2.1
C 0.6 -0.6 -1.1
C -0.8 -0.9 -1.6
C -1.6 0.4 -1.2
O -1.3 0.7 0.1
H -1.0 -0.4 0.9
H -0.2 -2.2 0.9
H 0.2 -1.1 2.3
H 2.4 0.6 0.9
H 1.4 1.7 -0.0
H 1.5 2.2 2.4
H -0.1 1.8 1.9
H 1.1 0.2 -1.7
H 1.2 -1.5 -1.3
H -1.2 -1.8 -1.2
H -0.8 -1.0 -2.7
H -2.7 0.2 -1.3
H -1.4 1.2 -1.8

Product (Å), at +16.0 kcal/mol:
C 0.4 -1.4 1.3
C 0.7 -0.5 0.4
C 1.3 0.8 0.8
N 1.1 1.1 2.3
C 0.6 -0.7 -1.1
C -0.8 -0.7 -1.6
C -1.6 0.6 -1.4
O -1.7 1.0 -0.1
H -1.9 0.3 0.5
H 0.0 -2.4 1.0
H 0.5 -1.3 2.4
H 2.3 0.9 0.6
H 0.8 1.6 0.2
H 1.6 1.9 2.5
H 0.2 1.3 2.5
H 1.2 0.0 -1.6
H 1.1 -1.7 -1.3
H -1.4 -1.5 -1.0
H -0.9 -1.0 -2.6
H -2.5 0.5 -1.9
H -1.0 1.4 -1.9

Changing bonds at start, saddle and product (Å; atoms numbered as listed): C1–H9 1.09, 1.33, 3.01; C2–O8 1.45, 2.07, 2.96; O8–H9 2.60, 1.35, 0.96


C[C@H]1C[C@@]1(O)CCl → CC1CC(=O)C1.Cl (loss of hydrogen chloride)

Reactant (Å):
C -1.8 -0.2 0.2
C -0.6 0.8 0.3
C 0.5 0.5 1.3
C 0.8 0.4 -0.2
O 1.6 1.4 -0.7
C 1.0 -0.9 -0.8
Cl 0.6 -0.9 -2.5
H -1.5 -1.2 0.5
H -2.6 0.1 0.9
H -2.2 -0.2 -0.8
H -0.8 1.8 0.2
H 0.5 -0.4 1.9
H 1.0 1.3 1.8
H 1.3 1.5 -1.6
H 0.5 -1.7 -0.3
H 2.1 -1.2 -0.8

Transition state (Å), 42.2 kcal/mol above it:
C -1.7 -0.4 0.3
C -0.6 0.6 0.4
C 0.4 0.5 1.4
C 1.1 0.3 0.1
O 1.7 1.4 -0.5
C 1.1 -0.9 -0.6
Cl 0.2 0.5 -2.8
H -1.5 -1.4 0.8
H -2.6 -0.0 0.7
H -1.9 -0.6 -0.8
H -0.7 1.5 -0.1
H 0.4 -0.3 2.1
H 0.8 1.5 1.8
H 1.4 1.3 -1.5
H 0.5 -1.7 -0.2
H 1.7 -1.1 -1.5

Product (Å), at -6.0 kcal/mol:
C -1.5 -1.3 0.7
C -0.9 -0.0 0.2
C 0.1 0.7 1.2
C 1.0 0.9 0.0
O 1.9 1.7 -0.2
C 0.2 -0.1 -0.8
Cl 2.8 1.2 -3.1
H -0.7 -2.0 1.0
H -2.2 -1.2 1.6
H -2.1 -1.8 -0.1
H -1.7 0.7 -0.1
H 0.5 0.0 1.9
H -0.3 1.6 1.8
H 2.5 1.5 -1.9
H 0.7 -1.0 -0.8
H -0.0 0.2 -1.9

Bond lengths, start to saddle to product (Å; atoms in order): C2–C4 1.50, 1.81, 2.12; O5–H14 0.96, 1.01, 1.83; C6–Cl7 1.80, 2.77, 3.68; C2–C6 2.61, 2.49, 1.56; Cl7–H14 2.72, 2.03, 1.30